Calculated reactions, lowest barriers found (gas phase, no zero-point energy; relative to separate molecules)

C=CC=C.CN(C)[SiH2]Cl

| product | barrier (kJ/mol) | reaction energy (kJ/mol) |
|---|---|---|
| C/C=C\C[SiH](Cl)N(C)C | 119 ± 3 | -133 ± 3 |
| C/C=C/C[SiH](Cl)N(C)C | 208 ± 3 | -136 ± 3 |
| C=CC(CCl)[SiH2]N(C)C | 217 ± 3 | 55 ± 3 |
| C=CC(C)CN(C)[SiH2]Cl | 409 ± 3 | -92 ± 3 |

C=CC=C.Cl[SiH2]c1cccs1

| product | barrier (kJ/mol) | reaction energy (kJ/mol) |
|---|---|---|
| C/C=C\C[SiH](Cl)c1cccs1 | 115 ± 3 | -144 ± 3 |
| C=C[C@H]1C[C@H]2C=C[C@]1([SiH2]Cl)S2 | 124 ± 3 | -10 ± 3 |
| Cl[SiH2]C1=C[C@H]2CC=CC[C@H]2S1 | 128 ± 3 | -89 ± 3 |
| Cl[SiH2][C@]12CC=CC[C@H]1C=CS2 | 130 ± 3 | -75 ± 3 |
| C=CCC[SiH](Cl)c1cccs1 | 188 ± 3 | -128 ± 3 |
| C/C=C/C[SiH](Cl)c1cccs1 | 200 ± 3 | -144 ± 3 |

C=CC=C.CC(C)(C)[SiH2]Cl

| product | barrier (kJ/mol) | reaction energy (kJ/mol) |
|---|---|---|
| C/C=C\C[SiH](Cl)C(C)(C)C | 124 ± 3 | -134 ± 3 |
| C/C=C/C[SiH](Cl)C(C)(C)C | 208 ± 3 | -136 ± 3 |
| C=CC(C)CC(C)(C)[SiH2]Cl | 238 ± 9 | -76 ± 3 |

C=CC=C.CC#C[SiH2]Cl

| product | barrier (kJ/mol) | reaction energy (kJ/mol) |
|---|---|---|
| CC1=C([SiH2]Cl)CC=CC1 | 97 ± 3 | -203 ± 3 |
| CC#C[SiH](Cl)C/C=C\C | 132 ± 3 | -138 ± 3 |
| C=C=C(CCC=C)[SiH2]Cl | 151 ± 3 | -61 ± 3 |
| CC#C[SiH](Cl)C/C=C/C | 210 ± 3 | -139 ± 3 |

C=C(C)[SiH2]Cl.C=CC=C

| product | barrier (kJ/mol) | reaction energy (kJ/mol) |
|---|---|---|
| CC1([SiH2]Cl)CC=CCC1 | 85 ± 3 | -173 ± 3 |
| C=C(C)[SiH](Cl)C/C=C\C | 122 ± 3 | -135 ± 3 |
| C=CC(C)CC(=C)[SiH2]Cl | 152 ± 3 | -85 ± 3 |
| C=CC(C)C/C(C)=[SiH]/Cl | 176 ± 3 | 6 ± 3 |
| C=C=CCC(C)(C)[SiH2]Cl | 181 ± 3 | -38 ± 3 |
| C=C(C)[SiH](Cl)C/C=C/C | 216 ± 3 | -138 ± 3 |
| C[C@]1([SiH2]Cl)CC[C@H]2C[C@H]21 | 246 ± 3 | -115 ± 3 |

C=CC=C.Cl[SiH2]C1CC1

| product | barrier (kJ/mol) | reaction energy (kJ/mol) |
|---|---|---|
| C/C=C\C[SiH](Cl)C1CC1 | 130 ± 3 | -136 ± 3 |
| C=CCC[SiH](Cl)C1CC1 | 195 ± 3 | -124 ± 3 |
| C/C=C/C[SiH](Cl)C1CC1 | 216 ± 3 | -138 ± 3 |
| C=C[C@H](C)[Si@H](Cl)C1CC1 | 222 ± 3 | -126 ± 3 |
| C/C=C\CC1([SiH2]Cl)CC1 | 225 ± 9 | -93 ± 3 |
| C/C=C\C[C@H]1C[C@H]1[SiH2]Cl | 248 ± 3 | -93 ± 3 |
| C=CC(C)C1([SiH2]Cl)CC1 | 358 ± 3 | -89 ± 3 |

C=C/C=C/OC.COC(=O)[SiH2]Cl

| product | barrier (kJ/mol) | reaction energy (kJ/mol) |
|---|---|---|
| COC/C=C\C[SiH](Cl)C(=O)OC | 107 ± 4 | -108 ± 4 |
| CO[C@H]1C=CC[C@](OC)([SiH2]Cl)O1 | 117 ± 4 | -39 ± 4 |
| C/C=C\[C@H](OC)[Si@H](Cl)C(=O)OC | 124 ± 4 | -100 ± 4 |
| C=C=C[C@H](OC)O[C@@H](OC)[SiH2]Cl | 267 ± 4 | 108 ± 4 |
| COC=C=CCOC(OC)[SiH2]Cl | 294 ± 4 | 137 ± 4 |

C=C/C=C\OC.CC(=O)C[SiH2]Cl

| product | barrier (kJ/mol) | reaction energy (kJ/mol) |
|---|---|---|
| CO[C@H]1C=CC[C@](C)(C[SiH2]Cl)O1 | 120 ± 4 | -104 ± 4 |
| CO[C@H]1C=CCO[C@@]1(C)C[SiH2]Cl | 164 ± 4 | -66 ± 4 |